Isomers by computed energy, kcal/mol (gas phase, no zero-point energy; best shapes found; machine-learned potential, ±0.7 kcal/mol)

O=CCN(C=O)OCN=O < O=CN(O/C=N/O)C1CO1 < O=CCO/C=N/OCN=O < O=CN(OCN=O)C1CO1 < [O-]/N=C\O/[N+](=C\O)C1CO1
0, 5, 11, 20, 50